Lowest calculated barriers found (electronic energies, gas phase; products apart; machine-learned potential)

NC(=O)C1=CCCCN1
  N=C([O-])C1=[NH+]CCCC1   activation energy 46.2 ± 0.6 kcal/mol, ΔE +20.8 ± 0.6 kcal/mol
  N=C(O)C1=CCCCN1   activation energy 46.5 ± 0.6 kcal/mol, ΔE +13.4 ± 0.6 kcal/mol
  C1=CNCCC1.N=C=O   activation energy 105.3 ± 0.6 kcal/mol, ΔE +21.5 ± 0.6 kcal/mol
  C=N/C(=C\CC)C(N)=O   activation energy 112.1 ± 0.7 kcal/mol, ΔE +23.4 ± 0.6 kcal/mol

* * *

CCNC(S)=C=O
  CC[NH+]=C=C([O-])S   activation energy 26.8 ± 0.5 kcal/mol, ΔE +12.3 ± 0.5 kcal/mol
  CC[NH2+]C([S-])=C=O   activation energy 35.5 ± 0.5 kcal/mol, ΔE +23.2 ± 0.5 kcal/mol
  C/C=[NH+]\C(S)=C\[O-]   activation energy 36.3 ± 0.5 kcal/mol, ΔE +8.5 ± 0.5 kcal/mol
  CCNC1SC1=O   activation energy 44.9 ± 0.5 kcal/mol, ΔE -9.3 ± 0.5 kcal/mol
  C=[NH+]/C(S)=C(\C)[O-]   activation energy 88.6 ± 2.1 kcal/mol, ΔE +4.0 ± 0.5 kcal/mol

* * *

C#CC(C)(OC)/C(N)=N\C
  C=C=C(C)/C(N)=N\C.C=O   activation energy 44.1 ± 0.7 kcal/mol, ΔE +4.2 ± 0.7 kcal/mol
  C#CC(C)(OC)C(=N)NC   activation energy 45.4 ± 0.7 kcal/mol, ΔE -7.2 ± 0.7 kcal/mol
  C=C=C(C)OC.CN=C=N   activation energy 63.1 ± 0.7 kcal/mol, ΔE +13.8 ± 0.7 kcal/mol